Easiest reactions found, calculated (electronic energies, gas phase; products apart; from a machine-learned potential)

product, barrier, reaction energy (kcal/mol)

# NC(O)(P)/C(=C/NS)CO
C=C(/C=N/S)C(N)(O)P.O	38.3 ± 0.7	2.6 ± 0.7
NC(=O)/C(=C/NS)CO.P	38.6 ± 0.7	-9.3 ± 0.7
N.O=C(P)/C(=C/NS)CO	38.7 ± 0.7	-0.3 ± 0.7
NC(=P)/C(=C/NS)CO.O	49.1 ± 0.7	2.4 ± 0.7
N[C@@](O)(P)[C@H](/C=[NH+]/[S-])CO	58.5 ± 0.7	-0.1 ± 0.7

# C=C=C1CC1(C)N
C=C(N)CC#CC	30.7 ± 0.5	-22.5 ± 0.5
CC#CCC(C)=N	30.9 ± 0.5	-25.5 ± 0.5
C=C=CCC(C)=N	57.0 ± 0.5	-22.8 ± 0.5

# C=C(CCl)/C(O)=C(/O)S
C/C(CCl)=C(/O)C(O)=S	20.6 ± 0.6	-15.2 ± 0.6
C=C(CCl)C(O)=C=S.O	43.0 ± 0.6	21.7 ± 0.6
C=C(CCl)C(O)=C=O.S	55.6 ± 0.7	23.8 ± 0.6
C/C(CCl)=C(/O)C(=O)S	68.1 ± 2.1	-18.8 ± 0.6

# C/C=N\B(SC)/C(Cl)=C/C
C=CN1B(SC)C1(Cl)CC	51.8 ± 0.7	24.3 ± 0.7
C=CC1(Cl)B(SC)N1CC	64.1 ± 0.7	27.0 ± 0.7
C/C=N\B1SC[C@@H](C)[C@@H]1Cl	95.8 ± 0.7	-17.1 ± 0.7

# O=C1OCCC(Cl)O1
O=CCCOC(=O)Cl	48.5 ± 0.6	7.1 ± 0.6
Cl.O=C1OC=CCO1	54.0 ± 0.6	18.4 ± 0.6
C=C.O=C=O.O=CCl	64.4 ± 0.6	12.0 ± 0.6
O=C(O)OC/C=C/Cl	74.5 ± 0.6	3.6 ± 0.6
C=CC(Cl)OC(=O)O	76.9 ± 0.6	3.8 ± 0.6
O=C1OCC(Cl)CO1	77.2 ± 0.6	3.0 ± 0.6
ClC1CCO1.O=C=O	77.2 ± 0.6	8.7 ± 0.6
O=COCCC(=O)Cl	79.8 ± 0.6	-1.1 ± 0.6

# CCNC(N)(F)CC
CCNC(=N)CC.F	25.5 ± 0.6	8.5 ± 0.6
C/C=C(\N)NCC.F	74.5 ± 0.6	18.7 ± 0.6
C=C.CCC(N)(N)F	76.7 ± 0.6	19.9 ± 0.6
C/C=C(\F)NCC.N	82.1 ± 0.6	23.6 ± 0.6
CC.CC/N=C(\N)F	101.2 ± 0.6	15.1 ± 0.6